Calculated barriers (electronic energies, gas phase; relative to separate molecules; ±1 kcal/mol)

BrCOc1ccc[cH:1][cH:2]1.c1c[cH:4]o[cH:3]1 → BrCOC1=CC=C[C@H:1]2[C@@H:2]1[C@@H:4]1C=C[C@H:3]2O1 ([4+2] cycloaddition): formed C1–C3, C2–C4; barrier 40.8 kcal/mol

BrCOc1c[cH:2]cc[cH:1]1.c1c[cH:3][cH:4]o1 → BrCOC1=C[C@@H:2]2C=C[C@H:1]1[C@@H:4]1OC=C[C@H:3]21 ([4+2] cycloaddition): formed C1–C4, C2–C3; barrier 41.4 kcal/mol

BrCOc1cc[cH:2][cH:1]c1.c1c[cH:4]o[cH:3]1 → BrCOC1=C[C@H:1]2[C@@H:2](C=C1)[C@H:3]1C=C[C@@H:4]2O1 ([4+2] cycloaddition): formed C1–C4, C2–C3; barrier 43.5 kcal/mol

BrCO[c:1]1cc[cH:2]cc1.c1c[cH:3]co1 → BrCO[C:1]1([c:3]2ccoc2)C=C[CH2:2]C=C1 (addition): broken C3–H4; formed C1–C3, C2–H4; barrier 66.3 kcal/mol